Substituent effects on [R]CC(=O)Cl with methanol (addition), calculated (electronic energies, gas phase; relative to separate molecules; lowest routes found; from a machine-learned potential)

R = acetyl: CC(=O)CC(=O)Cl.CO → COC(O)(Cl)CC(C)=O

| R | barrier (kcal/mol) | reaction energy (kcal/mol) |
|---|---|---|
| propynyl | 35.5 ± 0.7 | -10.5 ± 0.6 |
| trifluoromethoxy | 32.8 ± 0.8 | -11.2 ± 0.8 |
| cyanomethyl | 37.1 ± 0.7 | -8.8 ± 0.6 |
| fluoromethyl | 39.9 ± 0.6 | -9.0 ± 0.6 |
| isopropenyl | 35.6 ± 0.6 | -6.2 ± 0.6 |
| chloro | 35.1 ± 0.5 | -11.3 ± 0.5 |
| 4-pyridyl | 39.7 ± 0.8 | -9.9 ± 0.8 |
| amino | 38.8 ± 0.5 | -7.9 ± 0.5 |
| 2-thienyl | 38.1 ± 0.8 | -8.0 ± 0.8 |
| methoxycarbonyl | 36.8 ± 0.7 | -14.1 ± 0.7 |
| H | 35.9 ± 0.4 | -7.5 ± 0.4 |
| 4-cyanophenyl | 33.6 ± 1.0 | -8.5 ± 1.0 |
| acetyl | 34.1 ± 0.7 | -13.9 ± 0.6 |
| trifluoromethyl | 36.0 ± 0.7 | -8.2 ± 0.7 |